Computed reactions, easiest found (gas phase, electronic energies; products apart; closed-shell steps only)

**FCC1CCN=N1**
  C=C1CCN=N1.F   ΔE 0.42 ± 0.02 eV, barrier 2.76 ± 0.02 eV
  FCC1=NN=CC1.[H][H]   ΔE 1.20 ± 0.02 eV, barrier 2.80 ± 0.02 eV
  FC[C-]1CCN=[NH+]1   ΔE 0.98 ± 0.02 eV, barrier 2.92 ± 0.02 eV
  FCC1CC=[NH+][N-]1   ΔE 0.93 ± 0.02 eV, barrier 2.92 ± 0.02 eV
  FC1CCN=NC1   ΔE 0.23 ± 0.02 eV, barrier 3.25 ± 0.02 eV

---

**CN1OC(O)=C1C#CCl**
  C/N=C(\C#CCl)C(=O)O   ΔE -2.98 ± 0.03 eV, barrier 0.56 ± 0.09 eV
  C/N=C(/C#CCl)C(=O)O   ΔE -2.83 ± 0.03 eV, barrier 0.72 ± 0.09 eV
  CN1OC(=O)C1=C=CCl   ΔE -1.32 ± 0.03 eV, barrier 1.40 ± 0.03 eV
  CN(O)C(=C=O)C#CCl   ΔE -0.25 ± 0.03 eV, barrier 2.62 ± 0.03 eV

---

**C=C(CC(=O)Br)C(C)O**
  C=C1C[C@@](O)(Br)O[C@@H]1C   ΔE -0.04 ± 0.03 eV, barrier 1.87 ± 0.03 eV
  Br.C=C(C=C=O)C(C)O   ΔE 1.18 ± 0.03 eV, barrier 1.88 ± 0.03 eV
  C=C(/C=C(/O)Br)C(C)O   ΔE 0.88 ± 0.03 eV, barrier 3.32 ± 0.03 eV
  C=CCC(=O)Br.CC=O   ΔE 0.73 ± 0.03 eV, barrier 3.96 ± 0.03 eV
  C.C=C(C=O)CC(=O)Br   ΔE 0.62 ± 0.03 eV, barrier 3.98 ± 0.03 eV
  C=C(C)C(C)OC(=O)Br   ΔE -0.16 ± 0.03 eV, barrier 3.99 ± 0.03 eV

---

**CC1=C(NN)CNS1**
  CC1SNC/C1=N\N   ΔE -0.42 ± 0.02 eV, barrier 2.80 ± 0.03 eV